Partners for CC(=O)CC(=O)F: lowest calculated barriers found (gas phase, electronic energies; reactants and products apart; from a machine-learned potential, ±0.7 kcal/mol)

- phosphaethene → CPO/C(C)=C/C(=O)F (barrier 21.5 kcal/mol, reaction energy -30.1 kcal/mol)
- diazomethane → CC(=O)CC1(F)CO1.N#N (barrier 14.3 kcal/mol, reaction energy -38.4 kcal/mol)
- 2-methoxybutadiene → C=CC(C)(OC)O/C(C)=C/C(=O)F (barrier 28.4 kcal/mol, reaction energy -6.5 kcal/mol)
- 1-methoxybutadiene → C=C=C[C@H](OC)[C@@](C)(O)CC(=O)F (barrier 49.7 kcal/mol, reaction energy +2.2 kcal/mol)
- hydrogen fluoride → CC(O)(F)CC(=O)F (barrier 35.0 kcal/mol, reaction energy -10.8 kcal/mol)
- methyl vinyl ether → COC(C)O/C(F)=C/C(C)=O (barrier 30.1 kcal/mol, reaction energy -1.0 kcal/mol)